Computed reactions, easiest found (gas phase, electronic energies; relative to the pair in contact; products in contact; machine-learned potential, ±0.4 kcal/mol)

product, reaction energy, barrier (kcal/mol)

CC#[O+].O=S=O
CC12OS1(=O)=[O+]2	+20.5	28.1
C=C=O.O=[S+]O	+39.7	41.0
O=S(O)CC#[O+]	+23.1	50.0
CO[S+]=O.[C-]#[O+]	+26.0	67.2